Easiest reactions found, calculated (gas phase, electronic energies; reactants and products apart; closed-shell steps only)

From C=C(C)[C@@H](CC)[C@@](C)(O)CC
* C=C.CCC(C)(O)C=C(C)C, activation energy 64.7 ± 0.4 kcal/mol; reaction energy +24.9 ± 0.5 kcal/mol
* C=C(C)C(CC)C(=C)CC.O, activation energy 68.0 ± 0.4 kcal/mol; reaction energy +14.4 ± 0.5 kcal/mol
* C=C(C)CCC.CCC(C)=O, activation energy 84.7 ± 0.4 kcal/mol; reaction energy +7.7 ± 0.4 kcal/mol
* C=C(C)/C(CC)=C(/C)O.CC, activation energy 112.0 ± 0.4 kcal/mol; reaction energy +15.4 ± 0.5 kcal/mol


From CSC1CC(=O)NC1=O
* CSC1CC(O)=NC1=O, activation energy 54.3 ± 0.6 kcal/mol; reaction energy +16.0 ± 0.6 kcal/mol
* CSC1CC(=O)N=C1O, activation energy 54.9 ± 0.6 kcal/mol; reaction energy +17.0 ± 0.6 kcal/mol
* C=S.O=C1CC=C(O)N1, activation energy 55.4 ± 0.6 kcal/mol; reaction energy +50.5 ± 0.7 kcal/mol
* CSC1C=C(O)NC1=O, activation energy 78.3 ± 0.6 kcal/mol; reaction energy +23.8 ± 0.6 kcal/mol
* CSC1=C(O)NC(=O)C1, activation energy 78.5 ± 0.6 kcal/mol; reaction energy +18.8 ± 0.6 kcal/mol
* O=C1N[C@@]2(O)CS[C@@H]1C2, activation energy 83.3 ± 0.7 kcal/mol; reaction energy +11.2 ± 0.6 kcal/mol
* CSC(C=C=O)C(N)=O, activation energy 85.5 ± 0.6 kcal/mol; reaction energy +32.8 ± 0.6 kcal/mol
* CSC(=C=O)CC(N)=O, activation energy 86.9 ± 0.7 kcal/mol; reaction energy +32.0 ± 0.6 kcal/mol
* CSC(C)C(=O)N=C=O, activation energy 109.6 ± 0.6 kcal/mol; reaction energy +17.6 ± 0.6 kcal/mol


From CCc1c[nH]cn1.N[C@@H]1C[C@H]1S
* CCC1=CN[C@H](S[C@@H]2C[C@H]2N)N1, activation energy 29.8 ± 0.8 kcal/mol; reaction energy +11.2 ± 0.8 kcal/mol
* CCC1=N[C@@H]([C@@H]2[C@@H](N)[C@@H]2S)NC1, activation energy 71.8 ± 0.9 kcal/mol; reaction energy +2.0 ± 0.8 kcal/mol


From C=C(N)C=C=C=CF
* NC1=CC(=C=CF)C1, activation energy 33.8 ± 0.6 kcal/mol; reaction energy -0.4 ± 0.6 kcal/mol
* CC(=N)C=C=C=CF, activation energy 65.8 ± 0.6 kcal/mol; reaction energy -2.8 ± 0.6 kcal/mol
* NC1=CC1C#CCF, activation energy 87.8 ± 0.6 kcal/mol; reaction energy +25.8 ± 0.6 kcal/mol


From NC#CC(=O)O.O=C=CC#CCl
* N=C=CC(=O)O.OC#CC#CCl, activation energy 35.8 ± 0.9 kcal/mol; reaction energy +11.0 ± 0.8 kcal/mol
* N/C=C(/OC#CC#CCl)C(=O)O, activation energy 43.7 ± 0.9 kcal/mol; reaction energy -9.0 ± 0.8 kcal/mol


From C=C=C(O)C1(C)OO1
* C=C=C(O)OC(C)=O, activation energy 28.2 ± 2.2 kcal/mol; reaction energy -74.8 ± 0.3 kcal/mol
* C=C=C(O)C(=O)OC, activation energy 32.1 ± 2.5 kcal/mol; reaction energy -75.5 ± 0.3 kcal/mol
* CC(=O)OCC#CO, activation energy 36.9 ± 2.0 kcal/mol; reaction energy -66.2 ± 0.3 kcal/mol
* C=C=C(O)/C(C)=[O+]\[O-], activation energy 47.4 ± 0.4 kcal/mol; reaction energy +16.1 ± 0.4 kcal/mol